Calculated reactions, lowest barriers found (electronic energies, gas phase; reactants and products apart; from a machine-learned potential, ±0.5 kcal/mol)

C=CO.COc1ccc[nH]1
→ COC1=CC(CC=O)CN1: activation energy 31.0 kcal/mol   ΔE -12.8 kcal/mol
→ COC1=CCC(CC=O)N1: activation energy 33.7 kcal/mol   ΔE -13.0 kcal/mol
→ COC1=NC=C[C@@H]1[C@@H](C)O: activation energy 44.1 kcal/mol   ΔE -20.5 kcal/mol
→ C=C(O)C1(OC)C=CCN1: activation energy 55.8 kcal/mol   ΔE -5.1 kcal/mol


Nc1cnccn1
→ N=c1cncc[nH]1: activation energy 52.0 kcal/mol   ΔE 14.1 kcal/mol
→ N=C1CN=CC=N1: activation energy 80.2 kcal/mol   ΔE 28.5 kcal/mol
→ N=C1C=NCC=N1: activation energy 90.6 kcal/mol   ΔE 29.4 kcal/mol


CSC(=O)CC=O
→ C=C(O)SC.[C-]#[O+]: activation energy 47.4 kcal/mol   ΔE 19.2 kcal/mol
→ C=C=O.CSC=O: activation energy 52.4 kcal/mol   ΔE 25.6 kcal/mol
→ C=C(OC=O)SC: activation energy 56.7 kcal/mol   ΔE 13.9 kcal/mol
→ CS/C(O)=C/C=O: activation energy 60.0 kcal/mol   ΔE 2.7 kcal/mol
→ CSC(=O)/C=C/O: activation energy 62.2 kcal/mol   ΔE 2.9 kcal/mol
→ CSC(=O)/C=C\O: activation energy 63.6 kcal/mol   ΔE -4.3 kcal/mol
→ COC(=S)CC=O: activation energy 63.9 kcal/mol   ΔE 13.7 kcal/mol
→ C=S.O=CCC=O: activation energy 122.5 kcal/mol   ΔE 41.0 kcal/mol


C=C1CN=C1F.CC1=NS1
→ C=C1SN1CC1CN=C1F: activation energy 36.2 kcal/mol   ΔE -11.9 kcal/mol
→ C=C1SN1C1(C)CN=C1F: activation energy 36.7 kcal/mol   ΔE -14.4 kcal/mol
→ CC12SN1CC1=C(F)N2C1: activation energy 44.8 kcal/mol   ΔE 34.2 kcal/mol